[1,3] hydrogen shift, calculated barrier and reaction energy (electronic energies, gas phase; closed-shell steps only; ±0.6 kcal/mol)

(barrier, reaction energy; kcal/mol)
C=C1N(C)CNC(=O)N1N → C=C1N(C)CN=C(O)N1N: 48, +14
N=C(N)NOC=O → N=C([NH3+])[N-]OC=O: 48, +30
C=C(C)COC(=S)CC=O → C=C(C)COC(=S)/C=C/O: 60, +2
CSCC(=S)OCc1ccc(F)cc1 → CS/C=C(/S)OCc1ccc(F)cc1: 62, +16
OCCCC(=S)OCC(F)F → OCC/C=C(/S)OCC(F)F: 63, +16
CSCOC(C)=S → C=C(S)OCSC: 65, +18
COC(=O)COC(C)=S → C=C(S)OCC(=O)OC: 66, +18
C=C(NC)C1(C)CCC1 → [CH-]=C([NH2+]C)C1(C)CCC1: 72, +67
COC(NSC)C(=O)S → CO/C(NSC)=C(/O)S: 75, +16
O=C(CO)C(F)OC=S → O/C=C(/O)C(F)OC=S: 79, +8